Loss of hydrogen bromide: 6 computed examples (gas phase, no zero-point energy; products apart; closed-shell steps only; machine-learned potential)

(reaction energy, barrier; kcal/mol)
- O=C(Br)/C=C\C(O)CF → Br.O=C=C=CC(O)CF: 44.1 ± 0.7, 49.3 ± 0.6
- NC(=C=S)C(O)(Br)CS → Br.N=C(C=S)C(=O)CS: 6.2 ± 0.7, 40.6 ± 2.1
- CC/C(S)=C\CBr → Br.C=CC(=S)CC: 15.2 ± 0.5, 39.2 ± 0.6
- CCOC(C)CBr → Br.CC1CCCO1: 3.9 ± 0.5, 75.0 ± 0.5
- C/N=C(/C#N)CC(C)Br → Br.C=CC/C(C#N)=N\C: 23.9 ± 0.7, 58.6 ± 0.6
- N[C@H]1C[C@@H](Br)C1 → Br.NC1C=CC1: 26.9 ± 0.4, 56.8 ± 0.4